Calculated reaction energies (electronic energies, gas phase; products apart; closed-shell steps only; ±3 kJ/mol)

# CCC(O)(CC)CBr
* CCC(Br)(CC)CO, ΔE = 5 kJ/mol
* Br.CCCC(=O)CC, ΔE = 33 kJ/mol  (loss of hydrogen bromide)
* C/C=C(\CC)CBr.O, ΔE = 62 kJ/mol  (loss of water)
* CCC(=CBr)CC.O, ΔE = 68 kJ/mol  (loss of water)
* CBr.CCC(=O)CC, ΔE = 47 kJ/mol  (loss of bromomethane)
* CC.CCC(=O)CBr, ΔE = 56 kJ/mol  (loss of ethane)

# C=C(C#CNC)SC=O
* C=C=C=C(NC)OC=S, ΔE = 57 kJ/mol  ([3,3] sigmatropic shift)
* C=C=C=CNC.O=C=S, ΔE = -42 kJ/mol
* C=C=C=C=NC.O=CS, ΔE = 116 kJ/mol
* CN=C=C=C(C)SC=O, ΔE = -12 kJ/mol  ([1,5] hydrogen shift)

# CC/C(=N/CCCS)NN
* C=CC/N=C(/CC)NN.S, ΔE = 84 kJ/mol  (loss of hydrogen sulfide)
* C=N/C(CC)=N\N.CCS, ΔE = 55 kJ/mol
* CC.NN=C=NCCCS, ΔE = 91 kJ/mol  (loss of ethane)